Computed reactions, easiest found (gas phase, no zero-point energy; reactants and products apart; closed-shell steps only)

Start: C=C=CC=C=S.ONOO
→ C=C(/C=C\[C-]=S)[NH+](O)OO: reaction energy 113 ± 3 kJ/mol   Ea = 136 ± 3 kJ/mol  (addition)

---

Start: C=CC(Br)CS.CCC(=N)N=N
→ CCC1=NN[C@H]([C@@H](Br)CS)CN1: reaction energy -171 ± 4 kJ/mol   Ea = 148 ± 4 kJ/mol  ([4+2] cycloaddition)
→ CCC(N)(C/C=C(\Br)CS)N=N: reaction energy -88 ± 4 kJ/mol   Ea = 158 ± 4 kJ/mol  (addition)
→ CC/C(N)=N/NC/C=C(\Br)CS: reaction energy -120 ± 4 kJ/mol   Ea = 176 ± 9 kJ/mol  (addition)

---

Start: C=C(COC)C(C)F
→ C=C(C)C(C)F.C=O: reaction energy 32 ± 2 kJ/mol   Ea = 207 ± 2 kJ/mol  (loss of formaldehyde)
→ C=CC(=C)COC.F: reaction energy 54 ± 2 kJ/mol   Ea = 246 ± 2 kJ/mol  (loss of hydrogen fluoride)
→ C/C=C(\CF)COC: reaction energy 13 ± 2 kJ/mol   Ea = 284 ± 2 kJ/mol  ([1,3] shift of a group)

---

Start: C[C@@H]1O[C@@](N)(F)O1
→ CC=O.NC(=O)F: reaction energy -49 ± 2 kJ/mol   Ea = 121 ± 2 kJ/mol  (retro-[2+2] cycloaddition)
→ CC1OC(=N)O1.F: reaction energy 50 ± 2 kJ/mol   Ea = 172 ± 2 kJ/mol  (loss of hydrogen fluoride)

---

Start: C=C[C@H](N)[C@@H](C)SS
→ C/C=C/N.C=CSS: reaction energy 92 ± 2 kJ/mol   Ea = 238 ± 2 kJ/mol
→ C[C@H]1SSCC[C@@H]1N: reaction energy -86 ± 2 kJ/mol   Ea = 242 ± 9 kJ/mol
→ C=CC(N)C=C.SS: reaction energy 118 ± 2 kJ/mol   Ea = 263 ± 2 kJ/mol
→ C=CC(N)C(C)=S.S: reaction energy 88 ± 2 kJ/mol   Ea = 279 ± 2 kJ/mol  (loss of hydrogen sulfide)
→ C[C@H]1N[C@@H]1[C@@H](C)SS: reaction energy 30 ± 2 kJ/mol   Ea = 327 ± 2 kJ/mol
→ N[C@H]1CCC[C@H]1SS: reaction energy -60 ± 2 kJ/mol   Ea = 443 ± 2 kJ/mol

---

Start: C#CC(C)(F)/C=C/C
→ C=C[C@H]1C(=C)[C@]1(C)F: reaction energy 26 ± 2 kJ/mol   Ea = 221 ± 2 kJ/mol
→ C=C[C@H]1C(=C)[C@@]1(C)F: reaction energy 25 ± 2 kJ/mol   Ea = 228 ± 2 kJ/mol
→ C#CC.C=C=C(C)F: reaction energy 153 ± 2 kJ/mol   Ea = 288 ± 2 kJ/mol

---

Start: CC1=COCC1F
→ Cc1ccoc1.F: reaction energy -14 ± 2 kJ/mol   Ea = 194 ± 2 kJ/mol  (loss of hydrogen fluoride)
→ C[C@]1(C=O)C[C@H]1F: reaction energy 43 ± 2 kJ/mol   Ea = 247 ± 2 kJ/mol  ([1,3] shift of a group)
→ C[C@]1(C=O)C[C@@H]1F: reaction energy 42 ± 2 kJ/mol   Ea = 279 ± 9 kJ/mol  ([1,3] shift of a group)
→ C/C(F)=C(/C)C=O: reaction energy -19 ± 2 kJ/mol   Ea = 300 ± 2 kJ/mol

---

Start: C/N=C(\C)CCCCN
→ CN/C(C)=C\CCCN: reaction energy 17 ± 3 kJ/mol   Ea = 283 ± 3 kJ/mol  ([1,3] hydrogen shift)